Calculated reactions and barriers (gas phase, no zero-point energy; relative to the pair in contact; products in contact; from a machine-learned potential, ±0.04 eV)

C=[O+:2][CH3:3].COC[O:1]COC(F)(F)F → C=[O:2].COC[O+:1](COC(F)(F)F)[CH3:3] (substitution at carbon): broken O2–C3; formed O1–C3; energy change +0.27 eV   barrier 2.30 eV